Isomers by computed energy, kcal/mol (gas phase, electronic energies; best shapes found; machine-learned potential, ±0.6 kcal/mol)

C=C/N=C(\C#CC)CC  0.0
C=CC(=C=CC)/N=C/C  3.3
C=C/C(C#CC)=N\CC  5.8
CC#CC1(/N=C/C)CC1  9.1
C=C=C=C(CC)/N=C/C  10.6
C=CNC1(C#CC)CC1  16.1
C/C=N/C1=C=C(C)CC1  24.5
C=C=C1N(CC)C12CC2  48.6